Easiest reactions found, calculated (electronic energies, gas phase; reactants and products apart; closed-shell steps only)

Reactions of CN=C=C(N)C(F)ONC

| product | barrier (kcal/mol) | reaction energy (kcal/mol) | kind |
|---|---|---|---|
| C=N.CN=C=C(N)C(O)F | 58 ± 1 | -20 ± 1 |  |
| C/N=C/C(=N)C(F)ONC | 80 ± 1 | -17 ± 1 | [1,3] hydrogen shift |

---

Reactions of C#CC1COC1.OCCCNF

| product | barrier (kcal/mol) | reaction energy (kcal/mol) | kind |
|---|---|---|---|
| FNCCCO/C=C/C1COC1 | 56 ± 1 | -31 ± 1 | addition |

---

Reactions of S=C=C(Cl)/N=C1/NO1

| product | barrier (kcal/mol) | reaction energy (kcal/mol) | kind |
|---|---|---|---|
| N=C1N=C(Cl)C(=S)O1 | 12 ± 2 | -88 ± 1 | [1,5] shift of a group |

---

Reactions of O=C=C(O)C=O.O=NC1=CC1

| product | barrier (kcal/mol) | reaction energy (kcal/mol) | kind |
|---|---|---|---|
| O=C[C@@]1(O)C(=O)ON=C2C[C@@H]21 | 9 ± 1 | -73 ± 1 | [4+2] cycloaddition |
| O=C[C@@]1(O)C(=O)[C@@]2(N=O)C[C@@H]12 | 15 ± 1 | -57 ± 1 | [2+2] cycloaddition |
| O=C=C(O)[C@@H]1ON=C2C[C@H]2O1 | 19 ± 1 | -28 ± 1 | [4+2] cycloaddition |
| O=C=C(C=O)OC1C/C1=N/O | 22 ± 1 | -44 ± 1 | addition |
| O=C=C(O)C(=O)ON=C1CC1 | 32 ± 1 | -65 ± 1 | addition |

---

Reactions of O=C=COCO.O[C@H]1C[C@H](O)C1

| product | barrier (kcal/mol) | reaction energy (kcal/mol) | kind |
|---|---|---|---|
| O=C(COCO)O[C@H]1C[C@H](O)C1 | 32 ± 1 | -49 ± 1 | addition |
| O=C1[C@@H](O)C[C@H](O)C[C@H]1OCO | 64 ± 2 | -69 ± 1 |  |

---

Reactions of CC1(CF)OC(=O)C/C1=C\O

| product | barrier (kcal/mol) | reaction energy (kcal/mol) | kind |
|---|---|---|---|
| C[C@@]1(CF)O[C@@]2(O)C[C@@]12C=O | 56 ± 1 | 47 ± 1 |  |
| C[C@@]1(CF)OC(=O)C[C@@H]1C=O | 66 ± 1 | -5 ± 1 | [1,3] hydrogen shift |
| C=C(CF)/C(=C/O)CC(=O)O | 66 ± 1 | 6 ± 1 |  |
| CC(O)(CF)/C(C=C=O)=C/O | 79 ± 1 | 30 ± 1 |  |
| C=C(C=O)C(C)(CF)OC=O | 93 ± 1 | 17 ± 1 |  |